Calculated reaction energies (electronic energies, gas phase; reactants and products apart; closed-shell steps only)

reaction, reaction energy (kcal/mol)
OCO/C=C\Br -> C=O.O=CCBr | +5.6 ± 0.4
OCO/C=C\Br -> C=O.O/C=C\Br | +10.5 ± 0.4
OCO/C=C\Br -> O/C=[O+]/[CH-]CBr | +45.4 ± 2.0
C#CCCC(O)(C#N)C(C)=O -> C#CCC[C@@]1(C#N)O[C@]1(C)O | +18.1 ± 0.8
C#CCCC(O)(C#N)C(C)=O -> C=C1CCC(C#N)(C(C)=O)O1 | -23.3 ± 0.8
C#CCCC(O)(C#N)C(C)=O -> C#CC=C.CC(=O)C(O)=C=N | +51.8 ± 0.8
C#CCCC(O)(C#N)C(C)=O -> C#CCCC(O)=C=N.C=C=O | +58.4 ± 0.8
C#CCCC(O)(C#N)C(C)=O -> C#CC/C=C(\C#N)C(C)=O.O | +10.2 ± 0.8
C#CCCC(O)(C#N)C(C)=O -> C#CCCC(O)(C#N)C(=C)O | +14.0 ± 0.8
C#CCCC(O)(C#N)C(C)=O -> CC(=O)C1(O)CC=C=CC1=N | +17.3 ± 0.8
NC(=O)S/C(=C\[SiH3])NC=O -> N=C=O.O=CNC(=S)C[SiH3] | +6.5 ± 0.7
NC(=O)S/C(=C\[SiH3])NC=O -> NC(O)=S.O=CN=C=C[SiH3] | +35.8 ± 0.7
NC(=O)S/C(=C\[SiH3])NC=O -> NC(=O)SC(=C\[SiH3])/N=C/O | +10.3 ± 0.7
NC(=O)S/C(=C\[SiH3])NC=O -> N=C=O.O=CN/C(S)=C/[SiH3] | +18.5 ± 0.7
NC(=O)S/C(=C\[SiH3])NC=O -> NC=O.O=CNC(=S)C=[SiH2] | +40.1 ± 0.7
CC(=O)/C=C/C1CCC1.O=CO -> CC(=O)C(CC1CCC1)OC=O | -11.8 ± 0.5
CC(=O)/C=C/C1CCC1.O=CO -> C/C(O)=C/C(C(=O)O)C1CCC1 | -19.0 ± 0.5
C=C(C)C(O)(C#N)CO -> C=O.CC(C)=C(O)C#N | +13.8 ± 0.6
C=C(C)C(O)(C#N)CO -> C=C(C)C(O)=C=N.C=O | +45.8 ± 0.6
C=C(C)C(O)(C#N)CO -> C[C@@H]1COC[C@@]1(O)C#N | -7.3 ± 0.6
C=C(C)C(O)(C#N)CO -> C=C(C)C1(O)COC1=N | +10.5 ± 0.6
C=C(C)C(O)(C#N)CO -> C#CC.N=C=C(O)CO | +66.8 ± 0.6
C=C(C)C(O)(C#N)CO -> C=C=C.N=C=C(O)CO | +68.2 ± 0.6
C=CC(=O)CC(F)(F)F.P -> O=C(CCP)CC(F)(F)F | -24.6 ± 0.7
CSCC(O)C#N -> CS/C=C/C#N.O | +9.1 ± 0.5
CSCC(O)C#N -> CSCC=O.[C-]#[NH+] | +32.5 ± 0.5
CSCC(O)C#N -> N=C1CSCC1O | -5.0 ± 0.5
CSCC(O)C#N -> CSCC(=O)C#N.[H][H] | +27.7 ± 0.5
CO[C@@](Br)(/C=C/N)[C@H](C)P -> C=O.CC(P)/C(Br)=C/CN | +18.0 ± 0.7
C=CC(=O)CB(O)O.CS -> C=CC(O)(CB(O)O)SC | -8.6 ± 0.7
C=CC(=O)CB(O)O.CS -> CSC(C)C(=O)CB(O)O | -23.0 ± 0.7
C=CC(=O)CB(O)O.CS -> OB(O)C/C(O)=C/CCS | -13.0 ± 0.7
CC(N)C=N.N1C2NP12 -> CC(N)C=N.NC1N=P1 | -7.6 ± 0.7
C[C@]1(Br)CCC[C@@]1(C)O -> Br.C=C1CCCC1(C)O | +24.0 ± 0.7
C[C@]1(Br)CCC[C@@]1(C)O -> Br.CC1(C)CCCC1=O | +8.9 ± 0.7
C[C@]1(Br)CCC[C@@]1(C)O -> Br.CC1=CCCC1(C)O | +20.0 ± 0.7
C[C@]1(Br)CCC[C@@]1(C)O -> CC1=CCCC1(C)Br.O | +10.9 ± 0.6
C[C@]1(Br)CCC[C@@]1(C)O -> C=C1CCCC1(C)Br.O | +15.9 ± 0.6
C[C@]1(Br)CCC[C@@]1(C)O -> CC(=O)CCCC(C)Br | +4.5 ± 0.6
C[C@]1(Br)CCC[C@@]1(C)O -> CCCC(C)(Br)C(C)=O | +5.8 ± 0.6
N=CC(=C=O)C(=N)Cl -> N=C(Cl)C1=CNC1=O | +14.2 ± 0.6
N=CC(=C=O)C(=N)Cl -> N#C/C(=C\N)C(=O)Cl | -26.2 ± 0.6
N=CC(=C=O)C(=N)Cl -> N#CCl.N=CC#CO | +59.8 ± 0.6
N=CC(=C=O)C(=N)Cl -> N=CC1(C=O)N=C1Cl | +34.6 ± 0.6